Loss of methane, calculated (gas phase, electronic energies; products apart; closed-shell steps only; from a machine-learned potential)

(barrier, reaction energy; kcal/mol)
CBCCNC | B=CCNC.C | 60 ± 1 | 45 ± 1
CC(C)(O)C1C=COC1 | C.CC(=O)C1C=COC1 | 87 ± 1 | 10 ± 1
C[C@H]1PC(C)(C)[C@H]1C=O | C.CC1=P[C@H](C)[C@@H]1C=O | 88 ± 2 | 16 ± 1
CN[C@H](C=O)[C@H](C)[C@H](C)O | C.CN[C@H](C=O)[C@H](C)C=O | 91 ± 1 | 13 ± 1
CC(C)(CS)N1CCC1 | C.CC1(N2CCC2)CS1 | 64 ± 1 | 12 ± 1
CCO/C(C)=C(/C)N | C.CCOC(C)=C=N | 109 ± 2 | 32 ± 1
C=C=C=C1COP(C)N1 | C.C=C=C=C1COP=N1 | 76 ± 1 | 14 ± 1
CC(O)COCS | C.O=CCOCS | 91 ± 1 | 15 ± 1
CC(=N)CC(O)CN | C.N#CCC(O)CN | 102 ± 1 | 6 ± 1
C[C@H](CCl)CO[C@H](C)S | C.CC(CCl)COC=S | 90 ± 2 | 10 ± 1